Calculated reaction energies (gas phase, electronic energies; products apart; from a machine-learned potential, ±0.018 eV)

Reactions of O=CCC(F)=S

| product | reaction energy (eV) | kind |
|---|---|---|
| C=C(F)SC=O | 0.20 | [1,3] shift of a group |
| C=C=S.O=CF | 0.68 |  |
| O=C/C=C(/F)S | 0.03 | [1,3] hydrogen shift |
| O/C=C/C(F)=S | -0.03 | [1,3] hydrogen shift |
| F.O=CC=C=S | 0.58 | loss of hydrogen fluoride |
| O/C=C\C(F)=S | -0.31 | [1,3] hydrogen shift |